Calculated reactions (gas phase, no zero-point energy; relative to separate molecules; closed-shell steps only; from a machine-learned potential, ±3 kJ/mol)

reaction, barrier (kJ/mol)
CCC(CC(C)=N)N(N)S -> CC[C@H]1C[C@@](C)(N)SN1N | 133
CCC(CC(C)=N)N(N)S -> CCC(CC(C)=N)N([NH3+])[S-] | 155
CCC(CC(C)=N)N(N)S -> C.CCC(CC#N)N(N)S | 425
C=C(OC)[SiH](CN)CC(C)C -> C=C[Si](CN)(CC(C)C)OC | 281
C=C(OC)[SiH](CN)CC(C)C -> C=C(OC)[SiH](C)CN.C=CC | 458
CCC(N)(O)S.CCC=C=N -> CC/C=C(/N)SC(N)(O)CC | 119
CCC(N)(O)S.CCC=C=N -> CC[C@H](C=N)O[C@](N)(S)CC | 292